Calculated reactions (gas phase, electronic energies; products apart; closed-shell steps only; from a machine-learned potential)

reactant: CSC[C:1](C#N)([OH:2])[NH2:3]
product: CSC[C:1](C#N)=[O:2].[NH3:3]
bonds: broken C1-N3, O2-H4; formed N3-H4
barrier: 170 ± 2 kJ/mol
reaction energy: 46 ± 2 kJ/mol

reactant: CSC[C:1](N)([OH:2])[C:3]#[N:4]
product: CSC[C:1](N)=[O:2].[C-:3]#[NH+:4]
bonds: broken C1-C3, O2-H5; formed N4-H5
barrier: 179 ± 2 kJ/mol
reaction energy: 53 ± 2 kJ/mol

reactant: CSC[C:1](C#N)([OH:2])[NH2:3]
product: CSC[C:1](C#N)=[NH:3].[OH2:2]
bonds: broken C1-O2, N3-H4; formed O2-H4
barrier: 244 ± 2 kJ/mol
reaction energy: 46 ± 2 kJ/mol

* * *

reactant: CO[P:1](OCOC(C)=O)[O:2][CH3:3]
product: CO[PH:1]OCOC(C)=O.[O:2]=[CH2:3]
bonds: broken P1-O2, C3-H4; formed P1-H4
barrier: 298 ± 3 kJ/mol
reaction energy: 176 ± 3 kJ/mol

reactant: COP(OC)OCOC([CH3:1])=[O:2]
product: COP(OC)OCOC(=[CH2:1])[OH:2]
bonds: broken C1-H3; formed O2-H3
barrier: 311 ± 3 kJ/mol
reaction energy: 110 ± 3 kJ/mol

reactant: COP(OC)OC[O:1][C:2](=O)[CH3:3]
product: COP(OC)OC[OH:1].O=[C:2]=[CH2:3]
bonds: broken O1-C2, C3-H4; formed O1-H4
barrier: 335 ± 3 kJ/mol
reaction energy: 156 ± 3 kJ/mol

reactant: COP(OC[O:2][C:3](C)=O)O[CH3:1]
product: COP(OC[OH:2])O[CH2:1][C:3](C)=O
bonds: broken C1-H4, O2-C3; formed C1-C3, O2-H4
barrier: 348 ± 3 kJ/mol
reaction energy: 38 ± 3 kJ/mol

* * *

reactant: COCS[C:1](C[OH:3])=[NH:2]
product: COCS[C:1]1([NH2:2])C[O:3]1
bonds: broken O3-H4; formed C1-O3, N2-H4
barrier: 179 ± 2 kJ/mol
reaction energy: 76 ± 2 kJ/mol

reactant: COC[S:1][C:2](=N)[CH2:3][OH:4]
product: COC[S:1][CH2:3][C:2](=N)[OH:4]
bonds: broken S1-C2, C3-O4; formed S1-C3, C2-O4
barrier: 392 ± 2 kJ/mol
reaction energy: -49 ± 2 kJ/mol

reactant: COCS[C:1](=[NH:2])[CH2:3]O
product: COCS[C:1]#[N:2].O[CH3:3]
bonds: broken C1-C3, N2-H4; formed C3-H4
barrier: 432 ± 9 kJ/mol
reaction energy: 66 ± 2 kJ/mol

* * *

reactant: CC(C)C[C:1](C=O)([OH:2])[NH2:3]
product: CC(C)C[C:1](C=O)=[O:2].[NH3:3]
bonds: broken C1-N3, O2-H4; formed N3-H4
barrier: 169 ± 3 kJ/mol
reaction energy: 48 ± 3 kJ/mol

reactant: CC(C)CC(N)([OH:1])[CH:2]=[O:3]
product: CC(C)C[C@@]1(N)[O:1][C@H:2]1[OH:3]
bonds: broken O1-H4; formed O1-C2, O3-H4
barrier: 231 ± 3 kJ/mol
reaction energy: 64 ± 3 kJ/mol

reactant: CC(C)C[C:1](N)([OH:2])[CH:3]=O
product: CC(C)C[C:1]N.[O+]#[C-:3].[OH2:2]
bonds: broken C1-O2, C1-C3, C3-H4; formed O2-H4
barrier: 282 ± 3 kJ/mol
reaction energy: 210 ± 3 kJ/mol

reactant: CC(C)[CH2:3][C:1](N)(C=O)[OH:2]
product: CC(C)/[CH:3]=[C:1](/N)C=O.[OH2:2]
bonds: broken C1-O2, C3-H4; formed O2-H4
barrier: 304 ± 3 kJ/mol
reaction energy: 51 ± 3 kJ/mol

reactant: CC(C)C[C:1](O)([NH2:2])[CH:3]=O
product: CC(C)C[C:1](O)=[NH:2].[H:4][H:5].[O+]#[C-:3]
bonds: broken C1-C3, N2-H4, C3-H5; formed H4-H5
barrier: 311 ± 3 kJ/mol
reaction energy: 87 ± 3 kJ/mol

reactant: CC(C)[CH2:3][C:1](O)(C=O)[NH2:2]
product: CC(C)[CH3:3].O=C[C:1](O)=[NH:2]
bonds: broken C1-C3, N2-H4; formed C3-H4
barrier: 421 ± 3 kJ/mol
reaction energy: 45 ± 3 kJ/mol